Reactions found by calculation (gas phase, no zero-point energy; reactants and products apart; closed-shell steps only; machine-learned potential)

CCO/C(=[CH:1]\O)[NH:2][CH:3](C)[NH2:4]>>CCOC([CH2:1]O)=[NH:2].C[CH:3]=[NH:4]
broken N2–C3, N4–H5; formed C1–H5
barrier 40.7 ± 0.7 kcal/mol; ΔE +3.1 ± 0.7 kcal/mol

CC(N)N/C([O:2][CH2:1]C)=[CH:3]/O>>C[C@H](N)NC(=[O:2])[C@@H:3](O)[CH2:1]C
broken C1–O2; formed C1–C3
barrier 46.5 ± 2.1 kcal/mol; ΔE -37.4 ± 0.7 kcal/mol

CC(N)N/C([O:2][CH2:1]C)=[CH:3]/O>>C[C@H](N)NC(=[O:2])[C@H:3](O)[CH2:1]C
broken C1–O2; formed C1–C3
barrier 47.4 ± 2.1 kcal/mol; ΔE -37.3 ± 0.7 kcal/mol

CC[O:1]/[C:2](=C\O)[NH:3]C(C)N>>CC(N)[N:3]=[C:2]=CO.CC[OH:1]
broken O1–C2, N3–H4; formed O1–H4
barrier 62.9 ± 0.7 kcal/mol; ΔE +30.1 ± 0.7 kcal/mol

CCO/C(=[CH:1]\O)[NH:2]C(C)N>>CCO/C([CH2:1]O)=[N:2]\C(C)N
broken N2–H3; formed C1–H3
barrier 66.4 ± 0.7 kcal/mol; ΔE -7.6 ± 0.7 kcal/mol

CCO/C(=[CH:1]\O)[NH:2][CH:3](C)N>>CCOC([C@H:1](O)[C@H:3](C)N)=[NH:2]
broken N2–C3; formed C1–C3
barrier 71.1 ± 0.7 kcal/mol; ΔE -19.0 ± 0.7 kcal/mol

---

C/[C:2](=C/[CH3:1])SN.CC(F)(Br)[C:4]#[CH:3]>>C[C@](F)(Br)/[CH:4]=[CH:3]/[C@@:2](C)(C=[CH2:1])SN
broken C1–H5; formed C2–C3, H5–C4
barrier 29.5 ± 0.8 kcal/mol; ΔE -41.1 ± 0.8 kcal/mol

C/[CH:1]=C(\SN)[CH3:2].CC(F)(Br)[C:4]#[CH:3]>>C[C@](F)(Br)/[CH:4]=[CH:3]/[C@@H:1](C)C(SN)=[CH2:2]
broken C2–H5; formed C1–C3, H5–C4
barrier 29.9 ± 0.8 kcal/mol; ΔE -42.7 ± 0.8 kcal/mol

C/C(=[CH:1]/C)[S:2][NH2:3].CC(F)(Br)[C:5]#[CH:4]>>CC([C@@H:1](C)/[CH:4]=[C:5](\[C@@](C)(F)Br)[NH2:3])=[S:2]
broken S2–N3; formed C1–C4, N3–C5
barrier 41.4 ± 0.8 kcal/mol; ΔE -51.3 ± 0.8 kcal/mol

---

CSC[C:1]1(C)NC=C=[N:2]1>>CSC/[C:1](C)=[NH+]/[CH-]C#[N:2]
broken C1–N2
barrier 19.4 ± 2.1 kcal/mol; ΔE -34.5 ± 0.7 kcal/mol

CSC[C:1]1(C)NC=C=[N:2]1>>CSC/[C:1](C)=[NH+]\[CH-]C#[N:2]
broken C1–N2
barrier 21.2 ± 2.1 kcal/mol; ΔE -33.7 ± 0.6 kcal/mol

CC1(C[S:2][CH3:1])N=[C:3]=[CH:4]N1>>CC12C[S+:2]([CH2-:1])[CH:4](N1)[CH:3]=N2
broken C1–H5; formed S2–C4, C3–H5
barrier 31.1 ± 0.7 kcal/mol; ΔE -13.0 ± 0.6 kcal/mol

CC1(C[S:2][CH3:1])N=[C:3]=[CH:4]N1>>C[C@@]12C[S:2][C@@H:4](N1)[C:3]([CH3:1])=N2
broken C1–S2; formed C1–C3, S2–C4
barrier 37.2 ± 0.7 kcal/mol; ΔE -72.1 ± 0.6 kcal/mol

---

C[C@H]1N[C@H](C)[C@@H:2]([C:3](=O)[OH:4])C1=[CH2:1]>>C[C@H]1N[C@H](C)[CH:2]=C1[CH3:1].O=[C:3]=[O:4]
broken C2–C3, O4–H5; formed C1–H5
barrier 40.6 ± 0.8 kcal/mol; ΔE -6.7 ± 0.8 kcal/mol

C=C1[C@@H](C)N[C@H](C)[C@H:1]1[C:2](=O)[OH:3]>>C=C1[C@@H](C)N[C@H](C)[CH2:1]1.O=[C:2]=[O:3]
broken C1–C2, O3–H4; formed C1–H4
barrier 76.3 ± 0.8 kcal/mol; ΔE -3.9 ± 0.8 kcal/mol

C=C1[C@H](C(=O)O)[C@@H:2]([CH3:3])[NH:1][C@@H]1C>>C=C([C@H](C(=O)O)[CH:2]=[CH2:3])[C@@H](C)[NH2:1]
broken N1–C2, C3–H4; formed N1–H4
barrier 83.1 ± 0.8 kcal/mol; ΔE +15.5 ± 0.8 kcal/mol

C=C1[C@H](C(=O)O)[C@@H:2]([CH3:3])[NH:1][C@@H]1C>>C=C1[C@H](C(=O)O)[CH:2]=[N:1][C@@H]1C.[CH4:3]
broken N1–H4, C2–C3; formed C3–H4
barrier 86.0 ± 2.2 kcal/mol; ΔE +14.2 ± 0.8 kcal/mol

C[C@@H]1[C@@H](C(=O)O)[C:2](=[CH2:1])[C@@H](C)[NH:3]1>>C[C@@H]1[C@@H](C(=O)O)[C@@:2]2([CH3:1])[C@@H](C)[N:3]12
broken N3–H4; formed C1–H4, C2–N3
barrier 90.3 ± 0.8 kcal/mol; ΔE +25.8 ± 0.8 kcal/mol

C[C@H:3]1N[C@H]([CH3:4])[C@@H](C(=O)O)[C:2]1=[CH2:1]>>C[C:3]1=[CH:2][C@H](C(=O)O)[C@@H]([CH2:4][CH3:1])N1
broken C1–C2, C3–H5, C4–H6; formed C1–C4, C1–H6, C2–H5
barrier 134.4 ± 0.8 kcal/mol; ΔE -5.5 ± 0.8 kcal/mol

---

C/C(N)=N/[PH:3]C.CC(Br)[N:2]=[CH2:1]>>C/C(N)=N/[P:3](C)[CH2:1][NH:2]C(C)Br
broken P3–H4; formed C1–P3, N2–H4
barrier 60.7 ± 0.8 kcal/mol; ΔE -29.6 ± 0.8 kcal/mol

---

CO[C:1](C)([OH:2])[CH2:3]N=[S:4]>>CO[C:1](C)=[O:2].N(=[CH2:3])[SH:4]
broken C1–C3, O2–H5; formed S4–H5
barrier 21.7 ± 2.1 kcal/mol; ΔE -14.6 ± 2.1 kcal/mol

CO[C:1](C)([OH:2])[CH2:3][N:4]=S>>CO[C:1](C)=[O:2].[S-][NH+:4]=[CH2:3]
broken C1–C3, O2–H5; formed N4–H5
barrier 37.0 ± 2.1 kcal/mol; ΔE -9.2 ± 2.1 kcal/mol

C[O:1][C:2](C)(CN=S)[OH:3]>>C[C:2](CN=S)=[O:3].C[OH:1]
broken O1–C2, O3–H4; formed O1–H4
barrier 49.0 ± 2.1 kcal/mol; ΔE +14.3 ± 2.1 kcal/mol

COC(C)(C[N:2]=[S:3])[OH:1]>>COC1(C)C[NH:2][S:3][O:1]1
broken O1–H4; formed O1–S3, N2–H4
barrier 50.1 ± 2.1 kcal/mol; ΔE -13.1 ± 2.1 kcal/mol

COC(C)(O)[CH2:1]N=[S:2]>>COC(C)(O)/[CH:1]=N/[SH:2]
broken C1–H3; formed S2–H3
barrier 53.7 ± 2.1 kcal/mol; ΔE -16.2 ± 2.1 kcal/mol